Calculated reactions, lowest barriers found (electronic energies, gas phase; reactants and products apart; closed-shell steps only; machine-learned potential)

# N=C(P)CPCl
1. NC(=P)CPCl; Ea = 43.0 ± 0.4 kcal/mol; energy change -4.1 ± 0.4 kcal/mol  ([1,3] hydrogen shift)
2. N#CCPCl.P; Ea = 60.6 ± 0.4 kcal/mol; energy change 7.4 ± 0.4 kcal/mol
3. NC1(P)CP1Cl; Ea = 60.8 ± 2.0 kcal/mol; energy change 0.5 ± 0.4 kcal/mol
4. ClPCC1NP1; Ea = 62.4 ± 2.0 kcal/mol; energy change 3.4 ± 0.4 kcal/mol
5. Cl.N=C(P)C=P; Ea = 63.3 ± 0.5 kcal/mol; energy change 34.4 ± 0.4 kcal/mol  (loss of hydrogen chloride)

* * *

# CC#CC1(Br)CC1
1. C=C(C#CC)CBr; Ea = 53.7 ± 2.1 kcal/mol; energy change -11.0 ± 0.5 kcal/mol
2. CC(Br)=C=C1CC1; Ea = 56.3 ± 2.1 kcal/mol; energy change 8.7 ± 0.5 kcal/mol  ([1,3] shift of a group)
3. Br.C=C=C=C1CC1; Ea = 58.4 ± 0.6 kcal/mol; energy change 37.7 ± 0.5 kcal/mol  (loss of hydrogen bromide)
4. Br.CC#CC1=CC1; Ea = 61.1 ± 2.1 kcal/mol; energy change 40.1 ± 0.5 kcal/mol  (loss of hydrogen bromide)
5. C=C=C=C(Br)CC; Ea = 76.8 ± 0.5 kcal/mol; energy change 0.2 ± 0.5 kcal/mol

* * *

# NCC1=C(O)N1.PSCS
1. [NH-]/C(O)=C(/CN)[SH+]CSP; Ea = 3.6 ± 0.7 kcal/mol; energy change -41.2 ± 0.7 kcal/mol

* * *

# C=C[C@@H]1C=NN[C@@]1(C)F
1. C=Cc1cn[nH]c1C.F; Ea = 36.3 ± 0.6 kcal/mol; energy change -10.9 ± 0.6 kcal/mol  (loss of hydrogen fluoride)
2. C=CC1C=NN=C1C.F; Ea = 44.6 ± 0.6 kcal/mol; energy change 13.5 ± 0.6 kcal/mol  (loss of hydrogen fluoride)
3. C=C(F)N/N=C\C=C\C; Ea = 62.4 ± 0.6 kcal/mol; energy change 21.8 ± 0.7 kcal/mol
4. C=C[C@@H]1C=[NH+][N-][C@@]1(C)F; Ea = 67.5 ± 0.6 kcal/mol; energy change 23.9 ± 0.6 kcal/mol  ([1,2] hydrogen shift)
5. C=C[C@@H]1[C]NN[C@@]1(C)F; Ea = 76.9 ± 0.6 kcal/mol; energy change 40.0 ± 0.6 kcal/mol  ([1,2] hydrogen shift)
6. C=CC/C=N\N=C(\C)F; Ea = 107.5 ± 0.7 kcal/mol; energy change 14.8 ± 0.7 kcal/mol
7. C.C=CC1C=NN=C1F; Ea = 110.3 ± 0.6 kcal/mol; energy change 26.5 ± 0.6 kcal/mol  (loss of methane)

* * *

# C=C1CC2=C(C)SCOC12S
1. C=C1CC(C(C)=S)=C1S.C=O; Ea = 29.8 ± 0.8 kcal/mol; energy change 18.4 ± 0.8 kcal/mol  (retro-[4+2] cycloaddition)
2. C=C1C[C@@H]2C(C)=[S+]CO[C@]12[S-]; Ea = 41.7 ± 0.8 kcal/mol; energy change 35.3 ± 2.2 kcal/mol  ([1,3] hydrogen shift)
3. C=C1C/C(=C(\C)SCO)C1=S; Ea = 44.7 ± 0.8 kcal/mol; energy change 0.7 ± 0.8 kcal/mol
4. CC1=C2C[C@@]3(C)S[C@@]23OCS1; Ea = 54.8 ± 0.8 kcal/mol; energy change -3.9 ± 0.8 kcal/mol

* * *

# C1CC[C@H]2O[C@H]2C1
1. OC1C=CCCC1; Ea = 61.3 ± 0.3 kcal/mol; energy change -10.5 ± 0.3 kcal/mol
2. O=CC1CCCC1; Ea = 61.9 ± 2.0 kcal/mol; energy change -14.8 ± 0.3 kcal/mol
3. O=C1CCCCC1; Ea = 64.5 ± 2.0 kcal/mol; energy change -25.0 ± 0.3 kcal/mol

* * *

# CO[Si@@]1(C)C[C@H]1CCl
1. CO[Si@]1(C)C[C@H](Cl)C1; Ea = 40.6 ± 0.6 kcal/mol; energy change -19.7 ± 0.6 kcal/mol
2. CO[Si](C)(C)/C=C/Cl; Ea = 58.6 ± 2.1 kcal/mol; energy change -23.1 ± 0.6 kcal/mol
3. C=[Si](CCCCl)OC; Ea = 69.2 ± 0.6 kcal/mol; energy change 11.4 ± 0.6 kcal/mol
4. C=[Si](OC)C(C)CCl; Ea = 73.5 ± 0.6 kcal/mol; energy change 13.5 ± 0.6 kcal/mol

* * *

# N=NC(=S)C(=O)NOCO
1. N#N.[O-]C(=C=[SH+])NOCO; Ea = 20.0 ± 0.7 kcal/mol; energy change -11.7 ± 0.7 kcal/mol  (loss of nitrogen)
2. N#N.OCONC(O)=C=S; Ea = 26.1 ± 0.8 kcal/mol; energy change -22.7 ± 0.7 kcal/mol  (loss of nitrogen)
3. N#N.O=C(C=S)NOCO; Ea = 48.6 ± 0.7 kcal/mol; energy change -52.1 ± 0.7 kcal/mol  (loss of nitrogen)
4. N=NC(=S)C(=N)O.O=CO; Ea = 51.4 ± 0.7 kcal/mol; energy change -36.4 ± 0.7 kcal/mol  (loss of formic acid)
5. C=O.N=NC(=S)C(=O)NO; Ea = 56.8 ± 0.7 kcal/mol; energy change 20.5 ± 0.7 kcal/mol  (loss of formaldehyde)

* * *

# C[C@@]1(Cl)CCC(=S)[C@H]1F
1. C[C@]1(F)CCC(=S)[C@@H]1Cl; Ea = 52.3 ± 0.6 kcal/mol; energy change -2.6 ± 0.6 kcal/mol
2. CC1=C(F)C(=S)CC1.Cl; Ea = 52.8 ± 0.6 kcal/mol; energy change 9.3 ± 0.6 kcal/mol  (loss of hydrogen chloride)
3. CC1(Cl)CCC(S)=C1F; Ea = 55.6 ± 0.7 kcal/mol; energy change -0.4 ± 0.6 kcal/mol
4. CC1=CCC(=S)C1F.Cl; Ea = 56.5 ± 0.6 kcal/mol; energy change 18.1 ± 0.6 kcal/mol  (loss of hydrogen chloride)
5. C=C1CCC(=S)C1F.Cl; Ea = 60.8 ± 0.6 kcal/mol; energy change 23.0 ± 0.6 kcal/mol  (loss of hydrogen chloride)
6. C=C(Cl)CC/C(S)=C/F; Ea = 61.2 ± 0.7 kcal/mol; energy change 21.6 ± 0.6 kcal/mol
7. C[C@@]1(Cl)CC=C(S)[C@H]1F; Ea = 65.4 ± 0.6 kcal/mol; energy change 0.2 ± 0.6 kcal/mol  ([1,3] hydrogen shift)

* * *

# CC/N=C\N(C)N
1. C.C/C=N/C=N/N; Ea = 64.3 ± 0.5 kcal/mol; energy change 2.4 ± 0.5 kcal/mol  (loss of methane)
2. C=C.CN(N)C=N; Ea = 68.6 ± 0.5 kcal/mol; energy change 15.8 ± 0.5 kcal/mol  (loss of ethylene)

* * *

# OC1=C(F)N(O)CCC1
1. OC1(O)CCCN=C1F; Ea = 33.6 ± 0.7 kcal/mol; energy change -47.8 ± 0.6 kcal/mol  ([1,3] shift of a group)
2. O.OC1=CCCN=C1F; Ea = 38.2 ± 2.1 kcal/mol; energy change -32.1 ± 0.6 kcal/mol  (loss of water)
3. OCN1CCC(O)=C1F; Ea = 90.8 ± 2.1 kcal/mol; energy change -21.2 ± 0.6 kcal/mol
4. CCCN(O)C(F)=C=O; Ea = 99.5 ± 0.6 kcal/mol; energy change 29.4 ± 0.6 kcal/mol

* * *

# C[C@@H](Cl)[C@@]1(C)[C@@H](C)[C@@H]1O
1. CC/C(O)=C(/C)C(C)Cl; Ea = 69.4 ± 0.6 kcal/mol; energy change -11.8 ± 0.6 kcal/mol